Computed reactions and their energies (electronic energies, gas phase; reactants and products apart; machine-learned potential, ±0.02 eV)

{
  "reactant": "BCF.C[SiH2]C(C)Cl",
  "reactions_ev": [
    {
      "product": "CBCF.CC([SiH3])Cl",
      "reaction_energy": -0.1
    },
    {
      "product": "C[SiH2]C(C)(Cl)BCF.[H][H]",
      "reaction_energy": -0.02
    },
    {
      "product": "CC(Cl)[SiH2]CBCF.[H][H]",
      "reaction_energy": -0.21
    },
    {
      "product": "C[SiH2]C(Cl)CBCF.[H][H]",
      "reaction_energy": 0.14
    },
    {
      "product": "BC[SiH2]C(C)Cl.CF",
      "reaction_energy": -0.28
    },
    {
      "product": "BC(C)(Cl)[SiH2]C.CF",
      "reaction_energy": -0.15
    }
  ]
}